Hydrogen shift, carried by another molecule, calculated (electronic energies, gas phase; reactants and products apart; ±0.7 kcal/mol)

(barrier, reaction energy; kcal/mol)
N=CCOCO.O/C=C/Br>>N=CCOCO.O=CCBr  14.8  -9.4
CSSNC=S.O=C=C1CC1>>CSS/N=C/S.O=C=C1CC1  16.8  9.3
C/N=N\S.C=N/C=C\C#N>>C/N=[NH+]\[S-].C=N/C=C\C#N  34.8  -1.1
C=C1NC1=O.CCSSC>>CC1=NC1=O.CCSSC  43.1  -12.3